Calculated relative energies of isomers, kcal/mol (gas phase, no zero-point energy; best shapes found; ±0.5 kcal/mol)

| isomer | energy |
|---|---|
| C=C/C=C(\C)N=N | 0 |
| C=C/C=C(/C)N=N | 0 |
| CC1(N=N)C=CC1 | 15 |
| C[C@]12C=C[C@H]1N2N | 45 |

| isomer | energy |
|---|---|
| CCCCC(=N)CF | 0 |
| CCCC/C(N)=C\F | 5 |
| CCC/C=C(/[NH3+])[CH-]F | 68 |
| CCCC/C([NH3+])=[C-]\F | 70 |

| isomer | energy |
|---|---|
| CC#C/C=C/O | 0 |
| C=C=C=CCO | 17 |
| C=C=CC1CO1 | 20 |

| isomer | energy |
|---|---|
| CC(Br)C=S | 0 |
| C=C(S)CBr | 1 |
| S=CCCBr | 2 |
| S[C@H]1C[C@H]1Br | 13 |